Computed barriers for different R in [R]C=CC#N with vinyl alcohol ([4+2] cycloaddition) (electronic energies, gas phase; relative to separate molecules; lowest routes found; from a machine-learned potential)

R = dimethylamino: C=CO.CN(C)/C=C\C#N → CN(C)[C@@H]1C=C=NC[C@@H]1O

barrier, kJ/mol
C=CC#N.C=CO → OC1CC=C=NC1: 190 ± 9
C=CO.N#C/C=C\C(N)=O → NC(=O)[C@@H]1C=C=NC[C@@H]1O: 190 ± 3
C=CO.N#C/C=C\CCl → O[C@@H]1CN=C=C[C@@H]1CCl: 208 ± 3
C/C=C\C#N.C=CO → C[C@@H]1C=C=NC[C@@H]1O: 215 ± 9
C=C(C)/C=C\C#N.C=CO → C=C(C)[C@@H]1C=C=NC[C@@H]1O: 217 ± 9
C=CO.N#C/C=C\CCO → OCC[C@@H]1C=C=NC[C@@H]1O: 217 ± 3
C=CO.CN(C)/C=C\C#N → CN(C)[C@@H]1C=C=NC[C@@H]1O: 225 ± 3